Calculated reaction path (gas phase, electronic energies; ±0.5 kcal/mol)

C=C(C)C(O)ON → C=C(C)C=O.NO

16
reactant, positions in Å
C 0.75 -1.68 0.34
C -0.05 -0.62 0.48
C -0.39 0.00 1.79
C -0.61 0.04 -0.75
O -1.97 0.27 -0.55
O -0.02 1.32 -0.96
N 1.28 1.11 -1.54
H 0.97 -2.09 -0.64
H 1.20 -2.16 1.20
H -0.14 1.07 1.78
H 0.15 -0.48 2.60
H -1.46 -0.07 1.98
H -0.41 -0.56 -1.64
H -2.29 0.75 -1.32
H 1.93 1.26 -0.77
H 1.38 1.91 -2.15

16
transition state, 44.5 kcal/mol above the reactant
C 0.76 -1.85 0.60
C -0.07 -0.81 0.65
C -0.61 -0.20 1.90
C -0.54 -0.23 -0.63
O -1.70 0.36 -0.70
O 0.25 1.35 -0.83
N 1.07 1.46 -2.00
H 1.11 -2.25 -0.35
H 1.12 -2.33 1.50
H -0.33 0.85 1.96
H -0.22 -0.72 2.78
H -1.69 -0.24 1.91
H -0.12 -0.71 -1.52
H -0.93 1.35 -0.97
H 1.75 2.17 -1.75
H 0.48 1.86 -2.72

16
product, 2.0 kcal/mol relative to the reactant
C 0.73 -2.09 0.14
C -0.12 -1.07 0.29
C -0.36 -0.33 1.57
C -0.89 -0.66 -0.90
O -1.74 0.20 -0.89
O -0.23 2.58 -0.53
N 0.89 1.83 -1.03
H 0.85 -2.57 -0.82
H 1.32 -2.47 0.97
H -0.17 0.73 1.43
H 0.27 -0.72 2.36
H -1.41 -0.42 1.86
H -0.66 -1.22 -1.82
H -0.95 1.93 -0.58
H 1.62 2.00 -0.35
H 1.18 2.33 -1.87

Changing bonds at start, saddle and product (Å; atoms numbered as listed): C4-O6 1.43, 1.77, 3.33; O5-H14 0.96, 1.28, 1.93; O6-H14 2.38, 1.19, 0.97